Easiest reactions found, calculated (gas phase, no zero-point energy; products apart; from a machine-learned potential, ±1.5 kJ/mol)

product, barrier, reaction energy (kJ/mol)

**CC(O)(O)F**
CC(=O)O.F	133	-4
CC(=O)F.O	187	+20
C=C(O)F.O	331	+125